Calculated barriers (gas phase, no zero-point energy; relative to separate molecules; closed-shell steps only)

# CC[C@H]1C(C)=CCC[C@H]1C

| product | barrier (kcal/mol) | kind |
|---|---|---|
| C=C.CC1=CC(C)CCC1 | 60 ± 1 | loss of ethylene |
| C=C/C(C)=C(/CC)C(C)C | 105 ± 2 |  |

* * *

# CP(C)CC(N)F

| product | barrier (kcal/mol) | kind |
|---|---|---|
| CP(C)CC=N.F | 44 ± 1 | loss of hydrogen fluoride |
| CP(C)/C=C/N.F | 45 ± 1 | loss of hydrogen fluoride |
| CP(C)/C=C/F.N | 72 ± 1 | loss of ammonia |
| C.CP1CC(F)N1 | 97 ± 1 | loss of methane |
| CP(C)C.N=CF | 106 ± 1 |  |
| CP(C)CC(=N)F.[H][H] | 108 ± 1 | loss of hydrogen |

* * *

# C=C=NC(=C)C(=O)OC

| product | barrier (kcal/mol) | kind |
|---|---|---|
| C=C1CC(C(=O)OC)=N1 | 38 ± 1 | ring closure (ring of 4) |
| C=C(C(=O)OC)C1=NC1 | 62 ± 2 |  |
| COC(=O)C1=NC=CC1 | 71 ± 1 |  |
| C#C/N=C(/C)C(=O)OC | 85 ± 1 | [1,5] hydrogen shift |

* * *

# CNP(C)S.S=C(Cl)C1CS1

| product | barrier (kcal/mol) | kind |
|---|---|---|
| CNP(C)SC(=S)C1CS1.Cl | 34 ± 1 |  |
| CN(S[C@H](Cl)[C@H]1CS1)P(C)S | 48 ± 1 | addition |

* * *

# CC(C)=NC(N)(O)CO

| product | barrier (kcal/mol) | kind |
|---|---|---|
| CC(C)=NC(=N)CO.O | 49 ± 1 | loss of water |

* * *

# NCC(F)C12[CH-][S+]1O2

| product | barrier (kcal/mol) | kind |
|---|---|---|
| NCC(F)C(=O)C=S | 24 ± 2 |  |

* * *

# C[C@H](CO)[C@@H]1C=CN1C

| product | barrier (kcal/mol) | kind |
|---|---|---|
| C/N=C/C=C/C(C)CO | 30 ± 1 | ring opening |
| C=CCO.CN1C=CC1 | 72 ± 1 |  |
| C=C(C)C1C=CN1C.O | 75 ± 1 | loss of water |
| C=O.CCC1C=CN1C | 96 ± 1 | loss of formaldehyde |

* * *

# CC1N2CCN1OC(=O)C2

| product | barrier (kcal/mol) | kind |
|---|---|---|
| CC1N=CCN1CC(=O)O | 42 ± 1 |  |
| CC1=NCCN1CC(=O)O | 56 ± 1 |  |
| CN1CCN2CC(=O)OC12 | 57 ± 1 |  |
| C[C@H]1N[C@H]2CN1CC(=O)O2 | 61 ± 1 |  |
| C=C(O)ON1CC=NC1C | 77 ± 1 |  |

* * *

# C/C(C=O)=C/Cl.C=C1PC1=N

| product | barrier (kcal/mol) | kind |
|---|---|---|
| C=C1P[C@]12N[C@@H](Cl)C(C)=CO2 | 24 ± 1 | [4+2] cycloaddition |
| C[C@]1(C=O)NC2=[PH]=C2C[C@H]1Cl | 25 ± 1 | [5+2] cycloaddition |
| CC1=CO[C@]2(C[C@H]1Cl)PC2=N | 26 ± 1 | [4+2] cycloaddition |
| C[C@]1(C=O)CC2=[PH]=C2N[C@H]1Cl | 27 ± 1 | [5+2] cycloaddition |

* * *

# CC#CN(C)/C(F)=C(\C)OC

| product | barrier (kcal/mol) | kind |
|---|---|---|
| C=C=[C-]/[N+](C)=C(/F)C(C)OC | 61 ± 1 | [1,6] hydrogen shift |
| CC#CC(C)(OC)/C(F)=N/C | 92 ± 2 | [1,3] shift of a group |

* * *

# CSN(C(C)Br)N(C=S)ON

| product | barrier (kcal/mol) | kind |
|---|---|---|
| CSN(/N=C/S[NH2+][O-])C(C)Br | 10 ± 1 | [2,3] sigmatropic shift |

* * *

# CP1OC(=O)S1.N#C/N=C\S

| product | barrier (kcal/mol) | kind |
|---|---|---|
| CP1OC(O)(S/C=N\C#N)S1 | 33 ± 1 | addition |
| CP1O[C@]2(N=C=N[C@@H](S)O2)S1 | 52 ± 1 | [4+2] cycloaddition |